Calculated reactions, lowest barriers found (electronic energies, gas phase; reactants and products apart; closed-shell steps only)

**CC#C/C(=C/CP)CC(O)P**

| product | reaction energy (kJ/mol) | barrier (kJ/mol) | kind |
|---|---|---|---|
| C=C=C=C(CCP)CC(O)P | 52 ± 3 | 305 ± 3 | [1,5] hydrogen shift |
| CC#C/C(=C/CP)CC=O.P | 55 ± 3 | 318 ± 3 |  |
| C/C=C1\C(=C\CP)[C@@H]1[C@@H](O)P | 63 ± 3 | 357 ± 9 |  |

---

**CC#CC(O)ON=N**

| product | reaction energy (kJ/mol) | barrier (kJ/mol) | kind |
|---|---|---|---|
| CC#CC(O)O.N#N | -304 ± 2 | 91 ± 2 | loss of nitrogen |
| CC#CC=O.NN=O | 43 ± 2 | 103 ± 2 |  |
| CC(=C=CO)NN=O | -15 ± 2 | 163 ± 2 | [3,3] sigmatropic shift |
| CC#CC=O.N=NO | 41 ± 2 | 206 ± 2 |  |
| CC(=C=CO)ON=N | 14 ± 2 | 238 ± 2 | [1,3] shift of a group |

---

**C=C(Cl)CC=N.CC(N)(O)S**

| product | reaction energy (kJ/mol) | barrier (kJ/mol) | kind |
|---|---|---|---|
| C=C(Cl)C[C@@H](N)S[C@@](C)(N)O | -80 ± 3 | 112 ± 3 | addition |
| C=C(Cl)C[C@@H](N)O[C@](C)(N)S | -63 ± 3 | 149 ± 3 | addition |

---

**F[C@@H]1CC[C@@H]2CSC=C21**

| product | reaction energy (kJ/mol) | barrier (kJ/mol) | kind |
|---|---|---|---|
| FC1CCC2=C1[CH-][SH+]C2 | 220 ± 3 | 253 ± 3 | hydrogen shift |
| C=C1CC[C@@H](F)[C@H]1C=S | 63 ± 3 | 289 ± 3 |  |